Computed reactions, easiest found (gas phase, no zero-point energy)

**ClC1=C2CCC(C2)SN=N1**

| product | barrier (kcal/mol) | reaction energy (kcal/mol) |
|---|---|---|
| ClC1=NNSC2CC=C1C2 | 42 ± 1 | -3 ± 1 |
| S=NN/C(Cl)=C1\C=CCC1 | 65 ± 1 | -7 ± 1 |
| [S-][C@H]1CCC2=C(Cl)N=[NH+][C@H]21 | 67 ± 2 | +8 ± 2 |
| ClC1=NN2S[C@H]3C[C@@H]1[C@@H]2C3 | 71 ± 1 | -26 ± 1 |